Calculated reactions, lowest barriers found (gas phase, no zero-point energy; reactants and products apart)

reaction, reaction energy, barrier (kcal/mol)
O=C=C1SCCN2CCC12Cl >> C=CN1CCC1(Cl)C(=S)C=O  15 ± 1  47 ± 1
O=C=C1SCCN2CCC12Cl >> O=CC1=C2CC(Cl)N2CCS1  -13 ± 1  53 ± 1
O=C=C1SCCN2CCC12Cl >> O=C/C1=C(\Cl)CC/N=C\CS1  -3 ± 1  57 ± 1
O=C=C1SCCN2CCC12Cl >> C=NCCSC(=C=O)C(=C)Cl  9 ± 1  58 ± 2
O=C=C1SCCN2CCC12Cl >> O=C1CC2=C1SCCN2CCl  -14 ± 1  70 ± 2
C[BH-](C)[O+]1CC1 >> CCOB(C)C  -69 ± 1  41 ± 1
ClC(Cl)=C=C(Cl)N1CC1 >> ClC#CC(Cl)(Cl)N1CC1  8 ± 1  38 ± 1
ClC(Cl)=C=C(Cl)N1CC1 >> C=C/N=C(/Cl)C=C(Cl)Cl  -35 ± 1  42 ± 2
ClC(Cl)=C=C(Cl)N1CC1 >> ClC1=NCCC1=C(Cl)Cl  -54 ± 1  44 ± 1
ClC(Cl)=C=C(Cl)N1CC1 >> ClC(Cl)=C[C-](Cl)[N+]1=CC1  23 ± 1  51 ± 1
ClC(Cl)=C=C(Cl)N1CC1 >> ClC1=[C-]C(Cl)(Cl)[N+]12CC2  47 ± 1  51 ± 1
ClC(Cl)=C=C(Cl)N1CC1 >> C/C=N/C(Cl)=C=C(Cl)Cl  -20 ± 1  52 ± 2
ClC(Cl)=C=C(Cl)N1CC1 >> C1=NC1.ClC#CC(Cl)Cl  38 ± 1  63 ± 1
C=[N+]=[N-].O=COO >> C=NN=O.O=CO  -31 ± 1  28 ± 1
C=[N+]=[N-].O=COO >> OOC1N=NCO1  -12 ± 1  30 ± 1
C=CC(C)(C)/C=N/N >> C[C@@H]1[C@H](N=N)C1(C)C  7 ± 1  52 ± 1
C=CC(C)(C)/C=N/N >> C=CC(C)(C)C#N.N  -21 ± 1  61 ± 1
C=CC(C)(C)/C=N/N >> C#C.CC(C)=CNN  48 ± 1  74 ± 1
C/C(F)=N\C=C\O >> C=C(F)/N=C\CO  13 ± 1  46 ± 1